Isomers, calculated energies in eV (electronic energies, gas phase; best shapes found)

C[SiH2]OC1(CPC)CN1C < C=NC(C)(CPC)OC[SiH3] < CNC/C(=C\PC)OC[SiH3] < CPCC1(OC[SiH3])CN1C
0.00, 1.41 ± 0.03, 1.62 ± 0.03, 2.12 ± 0.03

---

F[C@@H]1CC[C@H](Br)C1 < C=C(Br)CC(C)F < CC(F)C/C=C\Br
0.00, 0.62 ± 0.02, 0.66 ± 0.02

---

C=C(S)CNC(=O)F < FC1NC=C(S)CO1 < FC1NCC(S)=CO1 < FC1NCC(=S)CO1 < F[C@@H]1OC[C@@]2(S)CN12 < OCC(=S)C/N=C/F < OCC(=S)C/N=C\F < FC1([S-])C[NH+]=COC1 < C=NC(F)OCC=S
0.00, 0.68 ± 0.03, 0.75 ± 0.02, 0.85 ± 0.02, 1.32 ± 0.02, 1.34 ± 0.02, 1.43 ± 0.02, 1.72 ± 0.02, 1.80 ± 0.02

---

CCC1=CC(Cl)CCO1 < CC/C=C1/OCCC1Cl < CCC#CC(Cl)CCO
0.00, 0.34 ± 0.03, 1.43 ± 0.03

---

C=CC1=C(C(=O)C=N)CS1 < C=CC1=C2COC2C(=N)S1 < C=CC(=S)C1=C(C=N)OC1 < C1=C2SNC(C1)C1=C2CO1
0.00, 0.93 ± 0.03, 0.96 ± 0.03, 3.75 ± 0.03

---

O=CCCC(=O)F < C=C(C)OC(=O)F < C/C=C/OC(=O)F < C=CCOC(=O)F < O=C(F)OC1CC1
0.00, 0.33 ± 0.02, 0.38 ± 0.02, 0.45 ± 0.02, 0.75 ± 0.02

---

C=CC1=CSNC1=C < C=C[C@@]12S[C@@H]1CC2=N < C=CC1=C2CC1SN2
0.00, 0.41 ± 0.09, 3.63 ± 0.09

---

CC(C)(C)C=C=O < C=C(O)C=C(C)C < CC1(C)C=C(O)C1 < CC1(C)[C@@H]2[C@H](O)[C@@H]21
0.00, 0.19 ± 0.01, 0.54 ± 0.01, 1.54 ± 0.01

---

C/C=C1/C=CN=C1OC < CCC#C/C=N\C(C)=O < COC1=C2CCC2C=N1 < CCC1=C=CN(C)C1=O < CCC1=C=CN=C1OC
0.00, 0.66 ± 0.09, 1.34 ± 0.09, 1.79 ± 0.09, 2.88 ± 0.09

---

CO[Si](C)(C)S < CO[SiH](C)SC < [CH2-][SiH]([OH+]C)SC
0.00, 0.63 ± 0.02, 3.79 ± 0.02